Computed reactions and their energies (electronic energies, gas phase; relative to separate molecules; products apart, ions in contact; closed-shell steps only; from a machine-learned potential)

C#CC(=C)CCC

| product | reaction energy (kcal/mol) | kind |
|---|---|---|
| C=C=C=C.C=CC | +34.5 ± 0.3 | loss of propene |
| C=C1CCCC1=C | -28.5 ± 0.3 |  |
| C#C[C@]1(C)C[C@@H]1C | +5.7 ± 0.3 |  |

CC1(C)N=CC1Br

| product | reaction energy (kcal/mol) | kind |
|---|---|---|
| CC(C)=N/C=C/Br | -4.7 ± 0.5 | ring opening |
| [C-]#[N+]C(C)(C)CBr | -5.9 ± 0.5 |  |

FC1=CB1.Nc1nnco1

| product | reaction energy (kcal/mol) | kind |
|---|---|---|
| NC1=NN2BC=C(F)C2O1 | -55.4 ± 0.7 |  |
| N[C@]12N=N[C@H](O1)[C@@H]1B[C@@]12F | +11.7 ± 0.7 | [4+2] cycloaddition |
| NC1(B2C=C2F)N=NCO1 | +2.6 ± 0.7 | addition |
| FC1(Nc2nnco2)BC1 | -2.1 ± 0.7 | addition |

C[C@H](O)CC[C@@]1(CN)CN1

| product | reaction energy (kcal/mol) | kind |
|---|---|---|
| C[C@H](O)CC[C@@]1(CN)[CH-][NH2+]1 | +48.6 ± 0.7 | [1,2] hydrogen shift |
| C/N=C(\CN)CCC(C)O | -6.6 ± 0.7 |  |
| CC=O.CCC1(CN)CN1 | +14.1 ± 0.7 | loss of acetaldehyde |

C[SiH2]C1(N)OCCN=C1N

| product | reaction energy (kcal/mol) | kind |
|---|---|---|
| C[SiH2]C1(N)OCCNC1=N | +4.1 ± 0.7 | [1,3] hydrogen shift |
| C[SiH2]C(=N)/C(N)=N\CCO | +13.3 ± 0.7 |  |
| C=C/N=C(/N)C(N)(O)[SiH2]C | +13.7 ± 0.7 |  |

CCC(C)(CC)C(O)OC

| product | reaction energy (kcal/mol) | kind |
|---|---|---|
| CCC(C)(C=O)CC.CO | +13.1 ± 0.4 | loss of methanol |
| CCC(C)CC.COC=O | +1.1 ± 0.4 |  |

CCC(C)(CC)O/C=C\NC

| product | reaction energy (kcal/mol) | kind |
|---|---|---|
| C=C(CC)CC.CNCC=O | +13.3 ± 0.8 |  |
| C/C=C(/C)CC.CNCC=O | +12.1 ± 0.8 |  |

CCCS/C(C)=C/N

| product | reaction energy (kcal/mol) | kind |
|---|---|---|
| C=CC.CC(=S)CN | +25.9 ± 0.6 | loss of propene |
| CCCSC(C)C=N | -0.3 ± 0.6 | [1,3] hydrogen shift |
| C.CCCS[C]C=N | +61.6 ± 0.6 | loss of methane |

CN(C)/C=C/O.[CH2-][S+](C)C

| product | reaction energy (kcal/mol) | kind |
|---|---|---|
| CN(C)/C=C/[O-].C[S+](C)C | -9.4 ± 0.7 | hydrogen transfer between molecules |

C=C1[C@H](N)C[C@@H]1NC

| product | reaction energy (kcal/mol) | kind |
|---|---|---|
| C=CC(N)C/C=N/C | -8.6 ± 0.6 |  |
| C=C(/C=N/C)C(C)N | -15.4 ± 0.6 |  |

CC#CC(C)(C)CCl

| product | reaction energy (kcal/mol) | kind |
|---|---|---|
| CC#CC(C)(Cl)CC | +0.4 ± 0.6 |  |
| C/C=C1/CC1(C)CCl | +6.0 ± 0.6 |  |
| C#CC.CC(C)=CCl | +25.4 ± 0.6 |  |

CC1=C[C@H](Cl)[C@@H](O)[C@H]1O

| product | reaction energy (kcal/mol) | kind |
|---|---|---|
| CC1=C(O)C(O)C=C1.Cl | +17.1 ± 0.6 | loss of hydrogen chloride |
| CC1=CC(O)C(Cl)=C1.O | +15.6 ± 0.6 | loss of water |
| C[C@]12C[C@H](Cl)[C@@H](O)[C@H]1O2 | +10.5 ± 0.6 |  |
| CC1=CC(Cl)=CC1O.O | +14.8 ± 0.6 | loss of water |
| C[C@H](/C=C\Cl)[C@H](O)C=O | +11.3 ± 0.6 |  |